Calculated reactions (gas phase, electronic energies; relative to separate molecules; products apart, ions in contact; closed-shell steps only; from a machine-learned potential)

C/C=C/C#C[SH:1].OCC(O)C=[NH:2]>>C/C=C/C#C[S-:1].OCC(O)C=[NH2+:2]
broken S1-H3; formed H3-N2
activation energy 3.0 ± 0.8 kcal/mol; energy change 0.7 ± 0.8 kcal/mol

---

CS[C@]1(F)[C@H:1]([CH3:2])[N:3]1C>>CSC(F)([CH:1]=[CH2:2])[NH:3]C
broken C1-N3, C2-H4; formed N3-H4
activation energy 64.0 ± 0.6 kcal/mol; energy change -12.2 ± 0.6 kcal/mol

C[C@H:3]1[C@@](F)([S:2][CH3:1])[N:4]1C>>C[CH:3](C1(F)[S:2][N:4]1C)[CH3:1]
broken C1-S2, C3-N4; formed C1-C3, S2-N4
activation energy 91.0 ± 2.1 kcal/mol; energy change -5.2 ± 0.6 kcal/mol

CS[C@:1]1([F:2])[C@H](C)[N:3]1[CH3:4]>>CS[C:1]1=[N:3]C1C.[F:2][CH3:4]
broken C1-F2, N3-C4; formed F2-C4
activation energy 94.2 ± 0.6 kcal/mol; energy change 21.6 ± 0.6 kcal/mol

---

C=CC(S)C[SH:1].NC1(N)C[C:2]1=[O:3]>>C=C[C@@H](S)C[S:1][C@:2]1([OH:3])CC1(N)N
broken S1-H4; formed S1-C2, H4-O3
activation energy 31.4 ± 0.9 kcal/mol; energy change -30.8 ± 0.8 kcal/mol

---

CC1C(=O)C[OH+:2][BH-:1]1C>>CC1C(=O)C[O:2][B:1]1C.[H:3][H:4]
broken B1-H3, O2-H4; formed H3-H4
activation energy 26.9 ± 0.6 kcal/mol; energy change -17.5 ± 0.6 kcal/mol

C[BH-:1]1[CH:2](C)C(=O)C[OH+:3]1>>C[BH:1][O:3]CC(=O)[CH2:2]C
broken B1-C2, O3-H4; formed C2-H4
activation energy 44.9 ± 0.6 kcal/mol; energy change -27.1 ± 0.6 kcal/mol

C[BH-]1[OH+][CH2:2]C(=[O:1])C1C>>C[BH-]1[OH+][CH:2]=C([OH:1])C1C
broken C2-H3; formed O1-H3
activation energy 70.2 ± 0.6 kcal/mol; energy change 13.7 ± 0.6 kcal/mol

C[BH-]1[OH+]C[C:3](=O)[CH:1]1[CH3:2]>>C[BH-]([OH+]C[CH:3]=O)[CH:1]=[CH2:2]
broken C1-C3, C2-H4; formed C3-H4
activation energy 81.1 ± 0.6 kcal/mol; energy change 24.4 ± 0.6 kcal/mol

C[BH-]1[OH+][CH2:3][C:2](=O)[CH:1]1C>>C[BH-]([OH+][CH3:3])[C:1](C)=[C:2]=O
broken C1-H4, C2-C3; formed C3-H4
activation energy 81.2 ± 0.6 kcal/mol; energy change 14.6 ± 0.6 kcal/mol

---

CC(=O)OC([CH2:3][CH2:2]C#[CH:1])=[S:4]>>CC(=O)OC(=[CH2:3])[S:4][CH:1]=C=[CH2:2]
broken C2-C3; formed C1-S4
activation energy 32.0 ± 0.7 kcal/mol; energy change 7.6 ± 0.7 kcal/mol

C#CC[CH2:1][C:2](=S)[O:3]C(C)=[O:4]>>C#CC[CH:1]=[C:2]=S.CC(=[O:3])[OH:4]
broken C1-H5, C2-O3; formed O4-H5
activation energy 38.2 ± 0.7 kcal/mol; energy change 19.6 ± 0.7 kcal/mol

C[C:3](OC(=S)C[CH2:2]C#[CH:1])=[O:4]>>C[C:3]1([OH:4])OC(=S)C[CH:2]=C=[CH:1]1
broken C2-H5; formed C1-C3, O4-H5
activation energy 53.4 ± 0.7 kcal/mol; energy change 17.5 ± 0.7 kcal/mol

C[C:5](=O)[O:4]C(CC[C:2]#[CH:1])=[S:3]>>C[C:5](=O)[C:2]1=[CH:1][S:3]C(=[O:4])CC1
broken O4-C5; formed C1-S3, C2-C5
activation energy 66.4 ± 2.1 kcal/mol; energy change -43.1 ± 0.7 kcal/mol

---

C1C(=[NH:2])N1[SH:3].C1CSC([SH:1])C1>>C1C([NH2:2])=[N+]1[S-:3].C1CSC([SH:1])C1
broken S1-H4, S3-H5; formed S1-H5, H4-N2
activation energy 12.4 ± 0.8 kcal/mol; energy change 6.2 ± 0.8 kcal/mol